Computed reactions and their energies (gas phase, electronic energies; reactants and products apart; closed-shell steps only)

O=C1NCC(Cl)O1

| product | reaction energy (kcal/mol) |
|---|---|
| Cl.O=c1[nH]cco1 | +13.7 ± 0.5 |
| OC1=NCC(Cl)O1 | +14.6 ± 0.5 |
| O=C1NC(Cl)CO1 | -1.6 ± 0.5 |
| O=CNCC(=O)Cl | +4.8 ± 0.5 |
| N=CCCl.O=C=O | +4.9 ± 0.5 |

C/C=C1\CCC1(C)NC

| product | reaction energy (kcal/mol) |
|---|---|
| C/C=C(CC)/C(C)=N/C | -12.8 ± 0.7 |
| C=CC1=C(C)CC1.CN | +18.2 ± 0.6 |
| CC[C@@]12CC[C@]1(C)N2C | +8.9 ± 0.7 |

C=CCSP.O=C1[C@@H]2C(=S)[C@H]12

| product | reaction energy (kcal/mol) |
|---|---|
| O=C1[C@@H]2[C@@H](SC/C=C\SP)[C@H]12 | -19.8 ± 0.8 |
| O[C@@]1(C/C=C\SP)[C@@H]2C(=S)[C@@H]21 | -19.8 ± 0.8 |
| O[C@@]1(C/C=C/SP)[C@@H]2C(=S)[C@@H]21 | -20.0 ± 0.8 |

CC1=CNCOC1C

| product | reaction energy (kcal/mol) |
|---|---|
| C/C=C(/C)C=N.C=O | +25.7 ± 0.6 |
| C=N/C=C(/C)C(C)O | +9.5 ± 0.6 |
| C.CC1=COCN=C1 | +14.2 ± 0.6 |

NC1=C[SiH2]C=C(Br)C1(N)C=O

| product | reaction energy (kcal/mol) |
|---|---|
| N=C1[C@@H]2[SiH2]C=C(Br)[C@@]1(N)[C@@H]2O | +12.9 ± 0.8 |
| N=C1C[SiH2]C=C(Br)C1(N)C=O | +2.3 ± 0.8 |
| NC1=C[SiH2]C[C@@]2(Br)N[C@@]12C=O | +13.5 ± 0.8 |

CCC(=O)CC1NCN=C1O

| product | reaction energy (kcal/mol) |
|---|---|
| CCC(=O)CC1NCNC1=O | -11.0 ± 0.8 |
| CCC(C)=O.Oc1c[nH]cn1 | +4.4 ± 0.8 |
| C=NC(O)C(=N)CC(=O)CC | +18.0 ± 0.8 |
| C=NC(CC(=O)CC)C(=N)O | +8.8 ± 0.8 |
| CCC(=O)C/C=N/C/N=C/O | +18.1 ± 0.8 |
| CC.O=C1CC2NCN=C2O1 | +13.3 ± 0.8 |
| CCC(=O)CCNCN=C=O | +0.7 ± 0.8 |

C=C(N)CSC

| product | reaction energy (kcal/mol) |
|---|---|
| C=C(C)N.C=S | +27.4 ± 0.4 |
| CSCC(C)=N | -2.5 ± 0.4 |
| C=C([NH3+])[CH-]SC | +53.2 ± 0.4 |
| [CH-]=C([NH3+])CSC | +70.9 ± 0.4 |
| C=C=N.CSC | +31.9 ± 0.4 |

N=c1[c-][nH+]c(Br)no1.NBCC=O

| product | reaction energy (kcal/mol) |
|---|---|
| N=C1ON=C(Br)NC1NBCC=O | -53.1 ± 0.9 |
| N=c1cnc(Br)no1.NBCC=O | -35.7 ± 0.9 |

O=[N+]([O-])c1ccccn1.[CH2-][S+](C)C

| product | reaction energy (kcal/mol) |
|---|---|
| C=O.CSC.O=Nc1ccccn1 | -38.3 ± 0.9 |

C=NC(S)CO

| product | reaction energy (kcal/mol) |
|---|---|
| C=[NH+]C([S-])CO | +18.4 ± 0.4 |
| C/N=C/S.C=O | +16.4 ± 0.4 |
| OC/C=N\CS | +4.2 ± 0.4 |
| SC1COCN1 | -6.3 ± 0.4 |
| C=NC(O)CS | -6.3 ± 0.4 |
| C=NC=S.CO | +22.1 ± 0.4 |
| C=NCS.C=O | +22.9 ± 0.4 |

C=C=C=C1COCC(C)O1

| product | reaction energy (kcal/mol) |
|---|---|
| C=C=CC(=O)COCC=C | -5.0 ± 0.4 |
| CC#CC1=COCC(C)O1 | -16.5 ± 0.4 |
| C=C=CC(=O)CO/C=C/C | -10.2 ± 0.4 |
| C=C=C=C(O)COCC=C | +12.4 ± 0.4 |
| C=C=C=C(CO)OC(=C)C | +9.5 ± 0.4 |

CC1=C(SN)SC1

| product | reaction energy (kcal/mol) |
|---|---|
| C=C(C)C(=S)SN | -11.0 ± 0.5 |
| CC1CSC1=S=N | +18.8 ± 0.5 |
| CC1=CSC1=S.N | +6.2 ± 0.5 |